Lowest calculated barriers found (electronic energies, gas phase; products apart; closed-shell steps only; machine-learned potential, ±0.8 kcal/mol)

From C=C(CF)C(=O)C(C)OCC

| product | barrier (kcal/mol) | reaction energy (kcal/mol) | kind |
|---|---|---|---|
| CCOC1(C)O/C1=C(/C)CF | 64 | 21 |  |
| C=C.C=C(CF)C(=O)C(C)O | 75 | 18 | loss of ethylene |
| C=C=CF.CCOC(C)[C]O | 107 | 96 |  |